Calculated reaction energies (gas phase, electronic energies; reactants and products apart; closed-shell steps only; machine-learned potential)

Reactant: C=C(CO)COCC
Product: C=C(C)CO.CC=O
Reaction energy: 3.3 ± 0.3 kcal/mol

Reactant: C=C(CO)COCC
Product: C=CCOCC.C=O
Reaction energy: 22.3 ± 0.3 kcal/mol

Reactant: C=C(CO)COCC
Product: C=C(O)CCOCC
Reaction energy: -5.7 ± 0.3 kcal/mol

Reactant: C/C=C\C1C=C1.C=C(S)C=C=O
Product: C/C=C\[C@H]1[C@H]2CC(S)=CC(=O)[C@@H]12
Reaction energy: -80.3 ± 0.8 kcal/mol

Reactant: COC(C(=O)O)N(C)C
Product: CN(C)C.O=CC(=O)O
Reaction energy: 11.0 ± 0.6 kcal/mol

Reactant: COC(C(=O)O)N(C)C
Product: COCN(C)C.O=C=O
Reaction energy: -7.7 ± 0.6 kcal/mol

Reactant: COC(C(=O)O)N(C)C
Product: COC(=C(O)O)N(C)C
Reaction energy: 23.4 ± 0.6 kcal/mol